Computed reactions and their energies (gas phase, no zero-point energy; products apart; ±2 kJ/mol)

**C=C[C@H]1N[C@]1(C)C=O**

| product | reaction energy (kJ/mol) |
|---|---|
| C=C/C=[NH+]/C(C)=C\[O-] | -10 |
| C=C/C=[NH+]/C(C)=C/[O-] | 6 |
| C=C(C=O)N/C=C\C | -32 |
| C=C(C=O)N/C=C/C | -55 |
| C=C[C@H]1N2[C@H](O)[C@]12C | 96 |
| C=CC(=N)/C(C)=C\O | -69 |

**C[C@H]1[C@@H]2C=CN1OC2**

| product | reaction energy (kJ/mol) |
|---|---|
| C=O.CC1C=CC=N1 | -100 |
| C/C=N/C=C\CC=O | -146 |
| C=CC1C=CNOC1 | 11 |

**C/C=C(/CC)C(C)SC**

| product | reaction energy (kJ/mol) |
|---|---|
| C=S.CC=C(CC)CC | 116 |
| C=C/C(=C/C)CC.CS | 89 |